[1,3] shift of a group, calculated (gas phase, no zero-point energy; closed-shell steps only; machine-learned potential)

(reaction energy, barrier; kJ/mol)
- BOC1(C)CN1 → CC1=[NH+]C[BH2-]O1: -100 ± 2, 138 ± 2
- C=C1SCN=C1CF → C=NC1(CF)SC1=C: 127 ± 2, 213 ± 2
- CC1=CC[C@H](C)[C@]1(C)S → CC1=C(C)[C@H](S)C[C@@H]1C: -3 ± 3, 221 ± 9
- BrC1CCN=N1 → BrN1CCC=N1: 78 ± 2, 230 ± 9
- CCSC(=O)C(=O)OC → CCOC(=S)C(=O)OC: 54 ± 3, 253 ± 3
- CCC(O)C(=C=C(C)N)OC → CCC(O)C(=O)/C(C)=C(\C)N: -161 ± 3, 258 ± 3
- COC(=C=S)C1=CNCC1C → COC(=C=S)[C@]1(C=N)C[C@H]1C: 73 ± 3, 265 ± 9
- COC=C=CSC → CS/C=C(/C)C=O: -145 ± 2, 275 ± 2
- N=C(F)C(F)Cl → F/C=C(\F)NCl: 164 ± 2, 309 ± 9
- CC(C)(C)C=C=N[SiH2]F → CC(C)=C/C(C)=N/[SiH2]F: -29 ± 3, 355 ± 3